Computed reactions, easiest found (gas phase, no zero-point energy; relative to separate molecules; products apart, ions in contact; from a machine-learned potential, ±0.5 kcal/mol)

**C/C=C\C=N/O**

| product | barrier (kcal/mol) | reaction energy (kcal/mol) | kind |
|---|---|---|---|
| CC/C=C\N=O | 40.3 | 15.6 | [1,5] hydrogen shift |
| C/C=C\[C]NO | 76.0 | 39.6 | [1,2] hydrogen shift |

* * *

**CC(=O)NCBr.NN**

| product | barrier (kcal/mol) | reaction energy (kcal/mol) | kind |
|---|---|---|---|
| CC(=O)NC[NH2+]N.[Br-] | 25.0 | -13.6 | substitution at carbon |
| CC(O)(NN)NCBr | 41.6 | -2.8 | addition |

* * *

**C#CCCBr.C=CN(C)C**

| product | barrier (kcal/mol) | reaction energy (kcal/mol) | kind |
|---|---|---|---|
| CC(C=C=CCBr)N(C)C | 33.8 | -21.4 | addition |

* * *

**C=CCBr.CCO**

| product | barrier (kcal/mol) | reaction energy (kcal/mol) | kind |
|---|---|---|---|
| CCOC(C)CBr | 50.6 | -19.5 | addition |
| CCOCCCBr | 50.9 | -17.6 | addition |
| Br.C=CCCCO | 62.7 | -3.2 |  |